Calculated reactions and barriers (electronic energies, gas phase; products apart; closed-shell steps only; machine-learned potential, ±0.4 kcal/mol)

C[O:1][C:2](C)(C)[CH2:3]c1ccoc1>>C[C:2](C)=[CH:3]c1ccoc1.C[OH:1]
broken O1–C2, C3–H4; formed O1–H4
Ea = 67.5 kcal/mol   ΔE = 15.4 kcal/mol

C[O:1][C:2](C)(Cc1ccoc1)[CH3:3]>>C[C:2](Cc1ccoc1)=[CH2:3].C[OH:1]
broken O1–C2, C3–H4; formed O1–H4
Ea = 68.5 kcal/mol   ΔE = 18.0 kcal/mol

CO[C:1](C)([CH3:2])[CH2:3]c1cco[cH:4]1>>C1=CC(=[CH2:3])[CH2:4]O1.CO[C:1](C)=[CH2:2]
broken C1–C3, C2–H5; formed C4–H5
Ea = 69.0 kcal/mol   ΔE = 34.9 kcal/mol

CO[C:1](C)([CH3:2])[CH2:3]c1ccoc1>>CO[C:1](C)=[CH2:2].c1cc([CH3:3])co1
broken C1–C3, C2–H4; formed C3–H4
Ea = 103.0 kcal/mol   ΔE = 19.1 kcal/mol

CO[C:1](Cc1ccoc1)([CH3:2])[CH3:3]>>CO[C:1](Cc1ccoc1)=[CH2:3].[CH4:2]
broken C1–C2, C3–H4; formed C2–H4
Ea = 115.5 kcal/mol   ΔE = 18.0 kcal/mol